Loss of methylamine, calculated (gas phase, no zero-point energy; products apart; closed-shell steps only; from a machine-learned potential, ±0.6 kcal/mol)

(barrier, reaction energy; kcal/mol)
CNC(O)COC(=O)F>>CN.O=CCOC(=O)F  40  18
CNC(C)(C)N(O)S>>C=C(C)N(O)S.CN  77  20
C/C=C(NC)/C(C)=C\N>>CC=C=C(C)C=N.CN  53  32
NCC(N)(F)CN>>CN.N=C(F)CN  111  22